[1,4] hydrogen shift, calculated (electronic energies, gas phase; closed-shell steps only)

reaction energy in kJ/mol
- CC(O)(O)N=C=C(O)F → CC(O)(O)[NH+]=C=C([O-])F: -55 ± 3
- NC(=C=O)/C=N/SCF → [NH-]C(=C=O)/C=[NH+]/SCF: 138 ± 3
- C=C=C1N[SiH2]C=C1N → C=CC1=[NH+][SiH2]C=C1[NH-]: 66 ± 2
- O=C=C1SCC=C1O → O=CC1=[S+]CC=C1[O-]: 67 ± 9
- C=C(SC=S)C(=O)CC → CC/C([O-])=C(\C)[S+]=C=S: 154 ± 9
- CC#CN(O)C1=NC1 → CC=C=[N+]([O-])C1=NC1: 54 ± 2
- C=c1cc(C)c(=C)p1N → C=C1C=C(C)C(C)=P1=N: 108 ± 3
- COC1=CCCOC1=N → C=[O+][C-]1CCCOC1=N: 168 ± 3
- C#CN(C)C → C=[C-][N+](=C)C: 109 ± 1
- C#CS(C)=O → [C-]#C[S+](C)O: 182 ± 1
- C/C=C1/CCSCC1=S → CCC1=C([S-])C=[S+]CC1: 97 ± 9
- C=C1C(F)CN1C → CC1=[N+](C)[CH-]C1F: 165 ± 2